Easiest computed reactions found for O=S(=O)(Cl)CC1CC1, by partner (electronic energies, gas phase; relative to separate molecules; products apart, ions in contact; closed-shell steps only; ±0.8 kcal/mol)

| partner | products | barrier (kcal/mol) | reaction energy (kcal/mol) |
|---|---|---|---|
| dimethylborane | CB(C)O[SH](=O)(Cl)CC1CC1 | 17.9 | 4.7 |
| methylamine | CNS(=O)(=O)CC1CC1.Cl | 21.8 | -7.9 |
| methylborane | CBOS(=O)CC1CC1.Cl | 22.2 | -41.0 |
| hydrogen fluoride | O=S(O)(F)(Cl)CC1CC1 | 33.2 | 28.0 |
| formonitrile oxide | O=S1(Cl)(CC2CC2)OC=NO1 | 34.2 | 2.0 |
| hydrazine | Cl.NNS(=O)(=O)CC1CC1 | 37.0 | -8.0 |
| methanethiol | CSS(=O)(=O)CC1CC1.Cl | 38.2 | -5.5 |
| pyrrole | Cl.O=S(=O)(CC1CC1)C1C=CC=N1 | 39.8 | 12.0 |
| vinyl alcohol | O=CCS(=O)(O)(Cl)CC1CC1 | 43.0 | 33.2 |
| hydrogen sulfide | O=S(O)(S)(Cl)CC1CC1 | 44.0 | 38.6 |
| hydrogen bromide | O=S(=O)(Cl)CCCCBr | 48.3 | -26.4 |
| 2-methoxybutadiene | COC1=CCOS(=O)(Cl)(CC2CC2)C1 | 50.4 | 38.0 |
| formic acid | O=S(Cl)(=CC1CC1)OC(O)O | 50.6 | 46.5 |
| isoprene | C=CC(C)(C)OS(=O)(Cl)=CC1CC1 | 51.8 | 34.1 |
| 1,3-butadiene | C=CC(C)OS(=O)(Cl)=CC1CC1 | 53.4 | 30.5 |
| hydrogen cyanide | N=COS(=O)(Cl)=CC1CC1 | 55.3 | 44.0 |
| trimethylamine | C[NH+](C)C.O=S([O-])(Cl)=CC1CC1 | 66.7 | 19.7 |